Calculated reactions, lowest barriers found (gas phase, no zero-point energy; reactants and products apart; closed-shell steps only; machine-learned potential)

reactant: C1CONSC1.SN1CC=CC1
product: SN1CCC(N2OCCCS2)C1
barrier: 219 ± 4 kJ/mol
reaction energy: -94 ± 4 kJ/mol

reactant: C1CONSC1.SN1CC=CC1
product: SN1CC[C@@H]([C@H]2CCSNO2)C1
barrier: 364 ± 4 kJ/mol
reaction energy: -116 ± 4 kJ/mol

reactant: C1CONSC1.SN1CC=CC1
product: SN1CC[C@@H]([C@@H]2CCONS2)C1
barrier: 375 ± 4 kJ/mol
reaction energy: -107 ± 4 kJ/mol

reactant: C/C(F)=C1/CSC=N1
product: [C-]#[N+]/C(CS)=C(\C)F
barrier: 263 ± 2 kJ/mol
reaction energy: 111 ± 2 kJ/mol

reactant: C/C(F)=C1/CSC=N1
product: C=C(F)C(=C)/N=C\S
barrier: 271 ± 9 kJ/mol
reaction energy: 101 ± 2 kJ/mol

reactant: C/C(F)=C1/CSC=N1
product: CC1(F)C/C1=N\C=S
barrier: 281 ± 2 kJ/mol
reaction energy: 195 ± 2 kJ/mol

reactant: C/C(F)=C1/CSC=N1
product: F[C@@H]1C[C@@]12CSC=N2
barrier: 322 ± 3 kJ/mol
reaction energy: 80 ± 2 kJ/mol

reactant: C/C(F)=C1/CSC=N1
product: C/C(F)=C1/C=[S+]C[N-]1
barrier: 377 ± 2 kJ/mol
reaction energy: 201 ± 9 kJ/mol

reactant: O=CC1CCC=C1F
product: C=O.FC1=CCC=C1
barrier: 253 ± 3 kJ/mol
reaction energy: 111 ± 2 kJ/mol

reactant: O=CC1CCC=C1F
product: O/C=C1/CCC=C1F
barrier: 289 ± 3 kJ/mol
reaction energy: 12 ± 2 kJ/mol

reactant: O=CC1CCC=C1F
product: O=C=CCC/C=C/F
barrier: 385 ± 2 kJ/mol
reaction energy: 76 ± 2 kJ/mol

reactant: C=CC1=NCN[C]1
product: C=CC(=C=N)N=C
barrier: 127 ± 2 kJ/mol
reaction energy: 5 ± 2 kJ/mol

reactant: C=CC1=NCN[C]1
product: C=CC1=NCN=C1
barrier: 187 ± 2 kJ/mol
reaction energy: -144 ± 2 kJ/mol

reactant: N=C[C@@H]1NC(=O)[C@](O)(SN)S1
product: N=CC(S)NC(=O)C(=O)SN
barrier: 196 ± 3 kJ/mol
reaction energy: 2 ± 3 kJ/mol

reactant: C=C1CP2NC12.CSNC#CN
product: CSNC1=C(N)P2CC(=CN2)C1
barrier: 97 ± 4 kJ/mol
reaction energy: -261 ± 4 kJ/mol

reactant: CC1OC1=C=S.NCC(=S)Cl
product: C[C@@H]1O[C@@]12S[C@](Cl)(CN)C2=S
barrier: 102 ± 9 kJ/mol
reaction energy: -195 ± 3 kJ/mol

reactant: C#CC1(C#N)NO1
product: C#C/C(C#N)=[NH+]\[O-]
barrier: 153 ± 9 kJ/mol
reaction energy: -69 ± 2 kJ/mol

reactant: C#CC1(C#N)NO1
product: N#CC1=C=CON1
barrier: 277 ± 2 kJ/mol
reaction energy: -35 ± 2 kJ/mol